Loss of fluoromethane, calculated (electronic energies, gas phase; closed-shell steps only; machine-learned potential, ±0.6 kcal/mol)

(barrier; kcal/mol)
- CO[C@@](F)(Cl)[C@H](O)CO → CF.O=C(Cl)C(O)CO: 74.0
- FC[C@@]12CCN=C1[SiH2][C@@H](F)O2 → CF.FC1OC2=C(N=CC2)[SiH2]1: 75.8
- C[C@@H]1CO[C@]1(S)CF → CC1COC1=S.CF: 81.7
- O=C/C(CCF)=N/O → C=C(C=O)N=O.CF: 83.9